Computed activation energies (gas phase, electronic energies; relative to separate molecules; closed-shell steps only; machine-learned potential)

Start: CC(C)(N)CC(F)NCN

| product | barrier (kcal/mol) | kind |
|---|---|---|
| CC(C)(N)C/C=N/CN.F | 39.9 ± 0.7 | loss of hydrogen fluoride |
| C=NC(F)CC(C)(C)N.N | 52.1 ± 0.7 | loss of ammonia |
| C=N.CC(C)(N)CC(N)F | 62.3 ± 0.7 |  |
| CC(C)=CC(F)NCN.N | 67.4 ± 0.7 | loss of ammonia |
| C.CC(=N)CC(F)NCN | 102.7 ± 0.7 | loss of methane |
| C[C@H](CN)C[C@H](F)NCN | 124.5 ± 0.7 |  |


Start: CCOC1(C)CC(=O)NO1

| product | barrier (kcal/mol) | kind |
|---|---|---|
| CCOC1(C)CC(O)=NO1 | 52.9 ± 0.7 | [1,3] hydrogen shift |
| CCO/C(C)=C\C(=O)NO | 76.8 ± 0.7 |  |
| CCOC1(C)C=C(O)NO1 | 78.2 ± 0.7 | [1,3] hydrogen shift |
| CCOC(C)(C=C=O)ON | 83.1 ± 0.7 |  |
| CCOC(C)(C)ON=C=O | 91.6 ± 0.8 |  |


Start: C[C@H]1CCN(C)[C@]1(C)N

| product | barrier (kcal/mol) | kind |
|---|---|---|
| CNCCC(C)C(C)=N | 51.6 ± 0.6 |  |
| C=C(N)C(C)CCNC | 65.3 ± 0.6 |  |
| C.CC1CCN(C)C1=N | 79.4 ± 0.6 | loss of methane |
| C=C(N)N(C)CCCC | 106.3 ± 0.6 |  |


Start: B[C@](C)(N)[C@H](C)CC=S

| product | barrier (kcal/mol) | kind |
|---|---|---|
| [BH3-]C(C)(CC=S)C(C)=[NH2+] | 20.3 ± 0.6 |  |
| [BH3-]CC(=[NH2+])C(C)CC=S | 26.1 ± 0.6 |  |
| CC1C=C[SH+][BH2-]C1(C)N | 55.7 ± 0.6 |  |


Start: SNC1CCOC1

| product | barrier (kcal/mol) | kind |
|---|---|---|
| CCOC/C=[NH+]\[S-] | 63.5 ± 0.5 |  |
| N=C1CCOC1.S | 77.9 ± 0.7 | loss of hydrogen sulfide |
| N=CCCOCS | 81.5 ± 2.1 |  |
| C=CC(CO)NS | 84.6 ± 0.5 |  |
| CCOC/C=N/S | 96.0 ± 0.5 |  |


Start: B/C=C(\O)Cl.N#COC1CN1

| product | barrier (kcal/mol) | kind |
|---|---|---|
| B[C@H](C(=N)O[C@H]1CN1)C(=O)Cl | 14.3 ± 0.8 | addition |